Isomers, calculated energies in kcal/mol (gas phase, electronic energies; best shapes found)

isomer,energy
S=C=NCc1cccs1,0.0
S=C1N=C[C@H]2SC=C[C@@H]12,14.4 ± 0.6
C=C1C=CC(SC#N)S1,18.2 ± 0.6
C=C1SC=CC1SC#N,20.7 ± 0.6
S=C1N=C[C@H]2SC=C[C@H]12,34.6 ± 0.7
S[C]/N=C\c1cccs1,37.2 ± 0.6

isomer,energy
COC1=C(N)CC(=S)C1,0.0
COC1=C(N)C[C@H]2S[C@@H]12,0.9 ± 0.6
COC1=C(N)[C@H]2S[C@H]2C1,1.1 ± 0.6
COC1=C(N)C=C(S)C1,2.0 ± 0.6
COC(=C=N)CC(C)=S,29.2 ± 0.6
CO[C@]12C[C@@]1(S)CC2=N,29.5 ± 0.6

isomer,energy
BC(C)C(=O)ON=O,0.0
BC(C=O)C[N+](=O)[O-],12.8 ± 0.6
[BH3-]C(C#[O+])C[N+](=O)[O-],30.5 ± 0.6

isomer,energy
CCC(N)(CC)C(C)C,0.0
CC[C@H](C)[C@H](N)C(C)C,0.9 ± 0.6
CC[C@H](C)[C@H]([NH3+])[C-](C)C,77.4 ± 0.6

isomer,energy
CCC1(Br)C=NCP1,0.0
C=N[C@H]1P[C@@]1(Br)CC,22.6 ± 0.6
C/C=C(/Br)P/C=N/C,23.0 ± 0.6
C=NC(P)/C(Br)=C\C,29.5 ± 0.6

isomer,energy
CN1CCC(=N)C1=O,0.0
CCN(C)C(=O)C#N,9.3 ± 0.6
CC1C(=N)C(=O)N1C,19.7 ± 0.6
CCN1CC(=N)C1=O,24.8 ± 0.6

isomer,energy
C/C=N/C(C)=N\OC(C)=O,0.0
CC(=O)/C(C)=N\C(C)=N/O,6.7 ± 2.1
CC1=[N+]([O-])CC(=O)C(C)N1,8.3 ± 2.1
CC1=N[C@](C)(N=O)O[C@H]1C,16.4 ± 2.1
CO/N=C(C)\N=C\C(C)=O,19.0 ± 2.1
CC(=O)C(C)/N=C(/C)N=O,26.9 ± 2.1
C/C(N=O)=N/C(C)=C(\C)O,32.6 ± 2.1
C=C(O)C(C)/N=C(/C)N=O,36.6 ± 2.1

isomer,energy
C/N=C/C(CS)CCl,0.0
NC/C=C(/CS)CCl,0.9 ± 0.6
SC[C@H](CCl)[C@H]1CN1,11.6 ± 0.6
[CH2-]/[NH+]=C\C(CS)CCl,34.6 ± 0.6

isomer,energy
O[C@H]1CCCO[C@H]1Cl,0.0
O[C@H]1CCO[C@@H](Cl)C1,1.0 ± 0.6
CC(Cl)OCCC=O,10.2 ± 0.6
CCOC(Cl)CC=O,11.2 ± 0.6
C=C[C@H](O)C[C@@H](O)Cl,13.5 ± 0.6
OCCC(O)/C=C/Cl,18.8 ± 0.6

isomer,energy
C[C@H]1[C@@H](CCF)CCN1C,0.0
CNC(C)C1(CCF)CC1,17.9 ± 0.7
CC[C@]1(CCF)C[C@@H]1NC,18.2 ± 0.7